Calculated barriers (gas phase, electronic energies)

product, barrier (kcal/mol)

O=C=C=C[C@@]1(Br)PC[C@@H]1O
O=C=C/C=C(/Br)PCC=O	46.3 ± 2.1
CPC(Br)(C=O)C=C=C=O	82.4 ± 0.7

CC(N)([O-])CC(F)F
CC(N)(O)C[C-](F)F	23.6 ± 0.6
CC(N)=O.[CH2-]C(F)F	27.1 ± 0.6
C/C([O-])=C/C(F)F.N	34.8 ± 0.6
CC(N)(O)[CH-]C(F)F	37.5 ± 0.6

BCN1O[C@@H](O)[C@]1(C)CCl
BC/N=C(\C)CCl.O=CO	38.7 ± 2.2
C/C(CCl)=N/C[BH2-]OC=[OH+]	43.5 ± 2.1
BCN(O)C(C)(C=O)CCl	43.5 ± 0.7
B/C=N/C(C)(CCl)C(O)O	50.4 ± 0.8

CC(N)([O-])CC(N)=O
C=C(N)[O-].CC(N)=O	23.3 ± 0.6
CC(N)(O)/C=C(\N)[O-]	40.5 ± 0.6
[CH2-]C(N)(O)CC(N)=O	47.2 ± 0.6
CC(N)([O-])CC(=N)O	48.5 ± 0.6